Lowest calculated barriers found (gas phase, electronic energies; products apart, ions in contact; closed-shell steps only; from a machine-learned potential)

{
  "reactant": "CC(C)(N)SC(C)(P)C=S",
  "reactions_kcal_mol": [
    {
      "product": "C/C(=C\\SP)SC(C)(C)N",
      "reaction_energy": -12.5,
      "barrier": 36.9,
      "error": 0.7,
      "type": "[1,3] shift of a group"
    },
    {
      "product": "CC(C)(N)S[C@]1(C)P[C@H]1S",
      "reaction_energy": -2.6,
      "barrier": 48.8,
      "error": 0.7
    },
    {
      "product": "CC1(P)CSNC(C)(C)S1",
      "reaction_energy": -10.9,
      "barrier": 54.4,
      "error": 0.7
    },
    {
      "product": "C=C(C)SC(C)(P)C=S.N",
      "reaction_energy": 14.9,
      "barrier": 75.9,
      "error": 0.7,
      "type": "loss of ammonia"
    }
  ]
}
{
  "reactant": "PCBr",
  "reactions_kcal_mol": [
    {
      "product": "Br.C=P",
      "reaction_energy": 19.9,
      "barrier": 53.5,
      "error": 2.0,
      "type": "loss of hydrogen bromide"
    },
    {
      "product": "C=[PH2]Br",
      "reaction_energy": 14.0,
      "barrier": 54.2,
      "error": 2.0,
      "type": "[1,2] shift of a group"
    },
    {
      "product": "CPBr",
      "reaction_energy": -21.1,
      "barrier": 56.9,
      "error": 0.3
    }
  ]
}
{
  "reactant": "CO[C@H]1C[C@H](C)N1",
  "reactions_kcal_mol": [
    {
      "product": "CC1CC=N1.CO",
      "reaction_energy": 17.7,
      "barrier": 57.8,
      "error": 0.5,
      "type": "loss of methanol"
    },
    {
      "product": "CC1C=CN1.CO",
      "reaction_energy": 26.5,
      "barrier": 65.8,
      "error": 0.5,
      "type": "loss of methanol"
    },
    {
      "product": "C=CC.COC=N",
      "reaction_energy": 4.0,
      "barrier": 69.4,
      "error": 0.5,
      "type": "retro-[2+2] cycloaddition"
    },
    {
      "product": "C=COC.CC=N",
      "reaction_energy": 13.0,
      "barrier": 70.5,
      "error": 2.1,
      "type": "retro-[2+2] cycloaddition"
    },
    {
      "product": "CO[C@H]1[CH-][C@H](C)[NH2+]1",
      "reaction_energy": 63.6,
      "barrier": 80.7,
      "error": 0.5,
      "type": "hydrogen shift"
    }
  ]
}
{
  "reactant": "N[C@]12C[C@@]1(OOBr)N2",
  "reactions_kcal_mol": [
    {
      "product": "NC1=[NH+]C(=O)C1.[O-]Br",
      "reaction_energy": -48.9,
      "barrier": 1.7,
      "error": 2.1
    }
  ]
}
{
  "reactant": "O=C(O)CPCO",
  "reactions_kcal_mol": [
    {
      "product": "OC1(O)CPCO1",
      "reaction_energy": 4.9,
      "barrier": 44.1,
      "error": 0.5
    },
    {
      "product": "O.O=C1CPCO1",
      "reaction_energy": 4.8,
      "barrier": 51.2,
      "error": 0.5,
      "type": "loss of water"
    },
    {
      "product": "C=PCC(=O)O.O",
      "reaction_energy": 9.4,
      "barrier": 56.8,
      "error": 0.5,
      "type": "loss of water"
    },
    {
      "product": "C=C(O)O.OC=P",
      "reaction_energy": 44.9,
      "barrier": 58.4,
      "error": 0.5
    },
    {
      "product": "C=C=O.OCPO",
      "reaction_energy": 32.4,
      "barrier": 73.7,
      "error": 0.5,
      "type": "loss of ketene"
    },
    {
      "product": "CPCO.O=C=O",
      "reaction_energy": -5.3,
      "barrier": 78.0,
      "error": 0.5,
      "type": "loss of carbon dioxide"
    },
    {
      "product": "C=O.O=C(O)CP",
      "reaction_energy": 19.9,
      "barrier": 82.3,
      "error": 0.5,
      "type": "loss of formaldehyde"
    }
  ]
}
{
  "reactant": "CC(C)(C)CC(N)([SiH3])Br",
  "reactions_kcal_mol": [
    {
      "product": "CC(C)(C)CC(N)[SiH2]Br",
      "reaction_energy": -29.6,
      "barrier": 17.8,
      "error": 0.6
    }
  ]
}
{
  "reactant": "CCPC(=O)OC",
  "reactions_kcal_mol": [
    {
      "product": "CC/P=C(/O)OC",
      "reaction_energy": 22.9,
      "barrier": 54.7,
      "error": 0.5,
      "type": "[1,3] hydrogen shift"
    },
    {
      "product": "CCPOC.[C-]#[O+]",
      "reaction_energy": 9.4,
      "barrier": 56.7,
      "error": 0.5,
      "type": "loss of carbon monoxide"
    },
    {
      "product": "CCP=C=O.CO",
      "reaction_energy": 27.8,
      "barrier": 59.6,
      "error": 0.5,
      "type": "loss of methanol"
    },
    {
      "product": "CCP1OC1OC",
      "reaction_energy": 22.6,
      "barrier": 78.8,
      "error": 2.1
    },
    {
      "product": "COC1(O)CCP1",
      "reaction_energy": 24.0,
      "barrier": 91.2,
      "error": 0.5
    },
    {
      "product": "C.C=PC(=O)OC",
      "reaction_energy": 22.1,
      "barrier": 91.4,
      "error": 2.1,
      "type": "loss of methane"
    }
  ]
}
{
  "reactant": "C=C(C)PC",
  "reactions_kcal_mol": [
    {
      "product": "CC1CP1C",
      "reaction_energy": -3.3,
      "barrier": 54.7,
      "error": 2.0
    },
    {
      "product": "CP=C(C)C",
      "reaction_energy": -2.2,
      "barrier": 58.7,
      "error": 0.3,
      "type": "[1,3] hydrogen shift"
    },
    {
      "product": "C=[PH]=C(C)C",
      "reaction_energy": 39.4,
      "barrier": 66.5,
      "error": 0.3,
      "type": "[1,4] hydrogen shift"
    },
    {
      "product": "C.C=C=PC",
      "reaction_energy": 28.4,
      "barrier": 98.7,
      "error": 2.0,
      "type": "loss of methane"
    }
  ]
}
{
  "reactant": "C[Si](C)(C)CPO",
  "reactions_kcal_mol": [
    {
      "product": "C=P.C[Si](C)(C)O",
      "reaction_energy": 11.1,
      "barrier": 39.8,
      "error": 0.5
    },
    {
      "product": "C[Si](C)(C)C=P.O",
      "reaction_energy": 32.9,
      "barrier": 59.0,
      "error": 0.5,
      "type": "loss of water"
    },
    {
      "product": "C=PO.C[SiH](C)C",
      "reaction_energy": 29.8,
      "barrier": 64.2,
      "error": 0.5
    },
    {
      "product": "C[Si](C)(C)C.O=P",
      "reaction_energy": 26.8,
      "barrier": 66.2,
      "error": 0.5
    },
    {
      "product": "C.C[Si](C)=CPO",
      "reaction_energy": 45.8,
      "barrier": 83.3,
      "error": 0.5,
      "type": "loss of methane"
    }
  ]
}
{
  "reactant": "CC(C#CSN)CN",
  "reactions_kcal_mol": [
    {
      "product": "C=N.CC=C=CSN",
      "reaction_energy": 24.0,
      "barrier": 50.1,
      "error": 0.6
    },
    {
      "product": "CC(=C=C=S)CN.N",
      "reaction_energy": 5.0,
      "barrier": 50.1,
      "error": 0.6,
      "type": "loss of ammonia"
    },
    {
      "product": "CC(=C=[C-]SN)C[NH3+]",
      "reaction_energy": 48.2,
      "barrier": 62.6,
      "error": 0.6,
      "type": "[1,3] hydrogen shift"
    },
    {
      "product": "CC(/C=[C-]\\[S+]=N)CN",
      "reaction_energy": 21.9,
      "barrier": 67.1,
      "error": 0.6,
      "type": "[1,4] hydrogen shift"
    },
    {
      "product": "C=N.CCC#CSN",
      "reaction_energy": 23.2,
      "barrier": 74.9,
      "error": 2.1
    },
    {
      "product": "CC1C=C(SN)NC1",
      "reaction_energy": -27.2,
      "barrier": 83.9,
      "error": 0.6
    },
    {
      "product": "CC1CNC=C1SN",
      "reaction_energy": -27.5,
      "barrier": 84.5,
      "error": 0.6
    }
  ]
}
{
  "reactant": "C=CCPC[N+](=O)[O-]",
  "reactions_kcal_mol": [
    {
      "product": "C=CCP=C.O=NO",
      "reaction_energy": 18.8,
      "barrier": 45.9,
      "error": 0.6
    },
    {
      "product": "C=CCPO[N+](=C)[O-]",
      "reaction_energy": 8.6,
      "barrier": 50.7,
      "error": 0.6,
      "type": "[1,3] shift of a group"
    },
    {
      "product": "C=CC[PH](=O)CN=O",
      "reaction_energy": -29.7,
      "barrier": 57.6,
      "error": 2.1,
      "type": "[1,3] shift of a group"
    },
    {
      "product": "C=CCPCON=O",
      "reaction_energy": 4.5,
      "barrier": 60.9,
      "error": 0.6,
      "type": "[1,2] shift of a group"
    },
    {
      "product": "C=CCP/C=[N+](/[O-])O",
      "reaction_energy": 13.7,
      "barrier": 63.1,
      "error": 0.6,
      "type": "[1,3] hydrogen shift"
    }
  ]
}
{
  "reactant": "C[C@H]1[C@@]2(F)CCS[C@]1(C)C2",
  "reactions_kcal_mol": [
    {
      "product": "C=C(C)SCC/C(F)=C/C",
      "reaction_energy": 16.0,
      "barrier": 59.4,
      "error": 2.1
    }
  ]
}